Calculated reaction path (gas phase, electronic energies; from a machine-learned potential, ±0.03 eV)

C[C@@H]1CC=C=C2NC[C@@]21C → C[C@@H]1CC=CC2=NC[C@@]21C ([1,3] hydrogen shift)

Start (Å)
C 0.46 -1.92 0.36
C -0.21 -0.83 -0.47
C 0.70 -0.47 -1.68
C 1.59 0.74 -1.46
C 1.68 1.33 -0.26
C 0.75 1.06 0.67
N 0.60 0.93 2.03
C -0.73 0.27 1.89
C -0.60 0.44 0.35
C -1.66 1.27 -0.34
H -0.20 -2.34 1.11
H 0.77 -2.74 -0.29
H 1.36 -1.55 0.86
H -1.14 -1.24 -0.88
H 0.09 -0.23 -2.55
H 1.27 -1.35 -1.96
H 2.02 1.18 -2.36
H 1.33 0.65 2.66
H -0.76 -0.75 2.26
H -1.52 0.86 2.35
H -1.34 1.53 -1.35
H -1.84 2.20 0.20
H -2.60 0.72 -0.41

Saddle point (Å), 1.83 eV above the start
C 0.40 -1.91 0.22
C -0.27 -0.79 -0.55
C 0.69 -0.26 -1.65
C 1.93 0.45 -1.08
C 1.81 1.25 -0.00
C 0.52 1.20 0.56
N 0.57 1.19 1.87
C -0.67 0.28 1.89
C -0.73 0.40 0.34
C -1.96 1.10 -0.22
H -0.28 -2.40 0.91
H 0.77 -2.67 -0.47
H 1.26 -1.55 0.79
H -1.16 -1.20 -1.05
H 0.15 0.42 -2.31
H 1.00 -1.10 -2.26
H 2.88 0.23 -1.54
H 1.85 1.28 1.65
H -0.42 -0.70 2.28
H -1.49 0.73 2.45
H -1.82 1.36 -1.27
H -2.18 2.01 0.33
H -2.83 0.44 -0.15

Product (Å), -1.87 eV from the start
C 0.41 -1.99 0.38
C -0.30 -0.91 -0.42
C 0.60 -0.40 -1.57
C 1.70 0.55 -1.15
C 1.70 1.23 0.01
C 0.57 0.98 0.88
N 0.39 0.99 2.16
C -0.90 0.24 1.97
C -0.69 0.31 0.42
C -1.69 1.21 -0.28
H -0.26 -2.45 1.11
H 0.77 -2.78 -0.28
H 1.27 -1.59 0.92
H -1.20 -1.35 -0.87
H -0.00 0.09 -2.33
H 1.06 -1.26 -2.06
H 2.53 0.66 -1.83
H 2.53 1.86 0.32
H -0.86 -0.74 2.42
H -1.77 0.78 2.34
H -1.35 1.49 -1.28
H -1.85 2.13 0.28
H -2.65 0.70 -0.38

Changing bonds at start, saddle and product (Å; atoms numbered as listed): N7–H18 1.01, 1.31, 2.96; C5–H18 3.02, 1.65, 1.08


CNNN(O)C=O → CN=N.O/C=N/O

Start (Å)
C 1.56 -0.46 0.83
N 0.59 -1.26 0.10
N 0.13 -0.57 -1.05
N -0.72 0.52 -0.80
O -0.06 1.76 -0.79
C -1.74 0.45 0.12
O -2.21 -0.60 0.50
H 1.16 0.49 1.19
H 1.90 -1.04 1.68
H 2.40 -0.26 0.18
H -0.20 -1.49 0.69
H -0.40 -1.22 -1.60
H -0.05 2.02 -1.72
H -2.09 1.44 0.43

Saddle point (Å), 0.81 eV above the start
C 1.54 -0.62 1.12
N 0.62 -1.21 0.16
N 0.69 -0.79 -1.03
N -1.01 0.71 -1.14
O -0.73 2.08 -1.35
C -1.50 0.57 0.08
O -1.68 -0.58 0.59
H 1.15 0.36 1.40
H 1.59 -1.26 1.99
H 2.51 -0.51 0.65
H -0.36 -1.42 0.50
H -0.10 -1.18 -1.55
H -0.76 2.15 -2.31
H -1.70 1.48 0.65

Product (Å), -0.42 eV from the start
C 2.20 -1.18 1.11
N 1.14 -0.54 0.35
N 1.43 -0.33 -0.84
N -1.41 0.85 -1.06
O -2.27 1.47 -2.00
C -2.02 0.72 0.05
O -1.45 0.18 1.12
H 2.47 -0.51 1.93
H 1.80 -2.09 1.55
H 3.06 -1.39 0.48
H -0.52 -0.08 0.90
H 0.60 0.12 -1.25
H -1.73 1.50 -2.79
H -3.04 1.05 0.20

Bond lengths, start to saddle to product (Å; atoms in order): N2–H11 1.02, 1.06, 1.81; N3–N4 1.41, 2.27, 3.08; O7–H11 2.20, 1.57, 0.99